Isomers, calculated energies in kJ/mol (gas phase, no zero-point energy; best shapes found; machine-learned potential)

C=CC(=C)C(Cl)=C=O  0
O=C/C(Cl)=C1\C=CC1  4 ± 2
O=C=C(Cl)[C@@]12C[C@@H]1C2  111 ± 2

C[CH-]/[NH+]=N/COC(C)=O  0
CC(=O)OCN1NC1C  4 ± 3
C[CH-][N+](=N)COC(C)=O  33 ± 3
C[C@H]1N2CO[C@](C)(O)N12  36 ± 3
C=C(O)OCN1NC1C  113 ± 3

CC1=C(S)C[C@H](O)[C@@H]1CN  0
C[C@@H]1C(=S)C[C@H](O)[C@@H]1CN  19 ± 3
C/C(S)=C(/C)C(C=O)CN  60 ± 3
C/C(CCN)=C(\S)CC=O  63 ± 3
CC(=C=S)[C@@H](CN)[C@H](C)O  96 ± 3

CC(N)C1=NCC1=O  0
C=NC(=C=O)C(C)N  25 ± 2
C[N-]C(=C=O)C(C)=[NH2+]  107 ± 9

C=C1C=CC(=O)O1  0
O=C/C=C1/CC1=O  242 ± 1
O=C1CC2=C(C2)O1  292 ± 1

C=C=C=C1OC(=S)CS1  0
C=C=C=C1OC(S)=CS1  32 ± 3
C#CC#CSCC(O)=S  45 ± 3